Calculated reactions, lowest barriers found (gas phase, no zero-point energy; products apart; closed-shell steps only)

**Cc1ccc(CP(C)(C)=O)cc1**

| product | reaction energy (kcal/mol) | barrier (kcal/mol) |
|---|---|---|
| C=P(C)(O)Cc1ccc(C)cc1 | 36.9 ± 0.8 | 57.5 ± 0.8 |
| CC1=CC2O[PH](C)(C)C=C2C=C1 | 73.3 ± 0.8 | 117.4 ± 0.9 |

**CP(C)(=O)Cc1ccccc1**

| product | reaction energy (kcal/mol) | barrier (kcal/mol) |
|---|---|---|
| C=P(C)(O)Cc1ccccc1 | 37.6 ± 0.8 | 57.5 ± 0.8 |
| C=C1C=CC=CC1.C=[P+](C)[O-] | 77.8 ± 0.8 | 82.0 ± 0.8 |
| C.C/[P+]([O-])=C\c1ccccc1 | 42.4 ± 0.8 | 96.7 ± 0.8 |

**CP(C)(=O)Cc1ccc(F)cc1**

| product | reaction energy (kcal/mol) | barrier (kcal/mol) |
|---|---|---|
| CP(C)(O)=Cc1ccc(F)cc1 | 32.8 ± 0.8 | 56.0 ± 0.8 |
| C=P(C)(O)Cc1ccc(F)cc1 | 36.7 ± 0.8 | 57.7 ± 0.8 |

**CP(C)(=O)Cc1ccc(Cl)cc1**

| product | reaction energy (kcal/mol) | barrier (kcal/mol) |
|---|---|---|
| CP(C)(O)=Cc1ccc(Cl)cc1 | 31.7 ± 0.8 | 55.6 ± 0.8 |
| C=P1(C)CC2C=CC(Cl)=CC2O1 | 64.8 ± 0.8 | 104.9 ± 0.9 |

**CP(C)(=O)CC#N**

| product | reaction energy (kcal/mol) | barrier (kcal/mol) |
|---|---|---|
| CP(C)(O)=CC#N | 24.1 ± 0.5 | 49.5 ± 0.5 |
| C=P(C)(O)CC#N | 38.2 ± 0.5 | 59.6 ± 0.5 |
| C=C=N.C=[P+](C)[O-] | 71.1 ± 0.5 | 73.4 ± 0.5 |
| C=C=NP(C)(C)=O | 16.6 ± 0.5 | 75.0 ± 0.5 |
| C=P(C)(C)OC#N | 52.6 ± 0.5 | 79.4 ± 0.5 |
| CP(C)(=O)C=C=N | 24.1 ± 0.5 | 90.9 ± 0.5 |
| C=[P+](C)[O-].CC#N | 43.2 ± 0.5 | 94.7 ± 0.5 |
| CCP(C)(=O)C#N | 6.5 ± 0.5 | 112.4 ± 0.5 |

**CSCP(C)(C)=O**

| product | reaction energy (kcal/mol) | barrier (kcal/mol) |
|---|---|---|
| CSC=P(C)(C)O | 31.1 ± 0.5 | 54.3 ± 0.5 |
| CP1(C)(O)CSC1 | 39.0 ± 0.5 | 56.1 ± 0.5 |
| C=P(C)(O)CSC | 38.0 ± 0.5 | 57.6 ± 0.5 |
| C=P(C)(C)O.C=S | 61.5 ± 0.5 | 60.5 ± 0.5 |
| CO[P+](C)(C)C[S-] | 38.5 ± 0.5 | 75.5 ± 0.6 |
| C=P(C)(C)OSC | 51.8 ± 0.5 | 83.0 ± 2.1 |
| CCP(C)(=O)SC | -8.5 ± 0.5 | 90.5 ± 0.6 |

**CP(C)(=O)CF**

| product | reaction energy (kcal/mol) | barrier (kcal/mol) |
|---|---|---|
| C=P(C)(O)CF | 37.5 ± 0.4 | 58.6 ± 0.4 |
| CP(C)(O)=CF | 43.7 ± 0.4 | 60.8 ± 0.4 |
| CP1(C)(F)CO1 | 14.1 ± 0.4 | 64.1 ± 0.5 |
| C=[P+](C)[O-].CF | 42.0 ± 0.4 | 96.6 ± 0.5 |
| C.C=[P+]([O-])CF | 46.3 ± 0.4 | 98.5 ± 0.4 |
| C.C/[P+]([O-])=C/F | 48.9 ± 0.4 | 103.0 ± 0.4 |
| C[PH]1(CF)CO1 | 69.1 ± 0.4 | 113.6 ± 0.6 |

**CP(C)(=O)CBr**

| product | reaction energy (kcal/mol) | barrier (kcal/mol) |
|---|---|---|
| CP1(C)(Br)CO1 | 32.0 ± 0.4 | 53.6 ± 0.4 |
| CP(C)(O)=CBr | 36.8 ± 0.4 | 56.5 ± 0.4 |
| C=P(C)(O)CBr | 38.0 ± 0.4 | 58.8 ± 0.4 |
| CCP(C)(=O)Br | -15.5 ± 0.4 | 70.7 ± 0.4 |
| C=[P+](C)[O-].CBr | 44.3 ± 0.4 | 95.0 ± 0.5 |